Computed reactions and their energies (gas phase, no zero-point energy; relative to separate molecules; products apart, ions in contact)

CN1C[C:2](N)=C=[N:3][C:1](C)=N1>>CN1C[C:2](N)(C#[N:3])[C:1](C)=N1
broken C1-N3; formed C1-C2
ΔE -211 ± 3 kJ/mol

CC1=[N:1]N(C)CC([NH2:2])=C=N1>>CC1=N[C]C(=[NH:2])CN(C)[NH:1]1
broken N2-H3; formed N1-H3
ΔE 72 ± 3 kJ/mol

CC1=NN(C)CC([NH2:1])=[C:2]=N1>>CC1=NN(C)CC(=[NH:1])[CH:2]=N1
broken N1-H3; formed C2-H3
ΔE -142 ± 3 kJ/mol

CC1=[N:1][N:2]([CH3:3])CC(N)=C=N1>>CC(N=C=C(N)C[N:2]=[CH2:3])=[NH:1]
broken N1-N2, C3-H4; formed N1-H4
ΔE -97 ± 3 kJ/mol


FC1=N[O:1]C[BH:2]1>>FC1=N[O+:1]2C[BH-:2]12
formed O1-B2
ΔE 89 ± 2 kJ/mol

FC1=N[O:1][CH2:2][BH:3]1>>FC1=N[O:1][B:3]1[CH3:2]
broken O1-C2, B3-H4; formed O1-B3, C2-H4
ΔE -78 ± 2 kJ/mol


N=CC(=[C:1]=N)[SH:2].SC[C:3]1=[C:4](Br)NO1>>N=CC([C:1](=N)[C@:3]1(CS)ON[C@H:4]1Br)=[S:2]
broken S2-H5; formed C1-C3, H5-C4
ΔE -162 ± 4 kJ/mol

N=CC(S)=[C:1]=N.SCC1=[C:2]([Br:3])NO1>>N=CC(=[SH+])[C:1](=N)[C:2]1=C(CS)ON1.[Br-:3]
broken C2-Br3; formed C1-C2
ΔE 42 ± 9 kJ/mol


C/[CH:1]=C\C=N/[CH2:2]C>>C[CH2:1]/C=C\N=[CH:2]\C
broken C2-H3; formed C1-H3
ΔE -20 ± 2 kJ/mol

C/C=C\C=[N:1]/[CH2:2][CH3:3]>>C/C=C\C=[NH:1].[CH2:2]=[CH2:3]
broken N1-C2, C3-H4; formed N1-H4
ΔE 83 ± 2 kJ/mol

C/[CH:1]=C\C=N/[CH2:2][CH3:3]>>C[CH:1](/C=C\N=[CH2:2])[CH3:3]
broken C2-C3; formed C1-C3
ΔE -1 ± 2 kJ/mol


C[C@:1]12[CH2:2][C@@:3]1(CCl)[O:4]2>>C[C:1]([C:3](CCl)=[CH2:2])=[O:4]
broken C1-C2, C3-O4
ΔE -237 ± 2 kJ/mol

C[C@:1]12[CH2:2][C@@:3]1(CCl)[O:4]2>>C[C:1](=[CH2:2])[C:3](CCl)=[O:4]
broken C1-O4, C2-C3
ΔE -226 ± 2 kJ/mol


C[C@@H](O)S[C@@H:3]([C:2](=O)N=[CH2:1])[CH3:4]>>CC(O)S[CH:3]=[CH2:4].O=[C:2]=N[CH3:1]
broken C2-C3, C4-H5; formed C1-H5
ΔE 57 ± 3 kJ/mol

C=NC(=O)[C@@H](C)[S:1][C@@H:2](C)[OH:3]>>C=NC(=O)C(C)[SH:1].C[CH:2]=[O:3]
broken S1-C2, O3-H4; formed S1-H4
ΔE 68 ± 3 kJ/mol

C[C@H](S[C@H](C)C(=O)[N:2]=[CH2:1])[OH:3]>>C[C@@H]1S[C@H](C)C(=O)[NH:2][CH2:1][O:3]1
broken O3-H4; formed C1-O3, N2-H4
ΔE -77 ± 3 kJ/mol

C[C@H](C(=O)[N:2]=[CH2:1])[S:3][C@@H:4](C)O>>CC1C(=O)[N:2]([CH3:1])[S+:3]1[C-:4](C)O
broken C4-H5; formed C1-H5, N2-S3
ΔE 146 ± 3 kJ/mol

C=NC(=[O:1])[C@@H:2](C)S[C@@H](C)O>>C=N/C([OH:1])=[C:2](/C)SC(C)O
broken C2-H3; formed O1-H3
ΔE 67 ± 3 kJ/mol

C=NC(=O)[C@@H](C)S[C@@H:1]([CH3:2])[OH:3]>>C=NC(=O)C(C)S[CH:1]=[CH2:2].[OH2:3]
broken C1-O3, C2-H4; formed O3-H4
ΔE 78 ± 3 kJ/mol